Calculated reactions, lowest barriers found (gas phase, electronic energies; reactants and products apart; ±0.3 kcal/mol)

Start: C=CC(=O)O.CO

| product | barrier (kcal/mol) | reaction energy (kcal/mol) |
|---|---|---|
| COCC=C(O)O | 25.2 | 5.3 |
| C=CC(=O)OC.O | 44.9 | -4.5 |

---

Start: C=CC.CO

| product | barrier (kcal/mol) | reaction energy (kcal/mol) |
|---|---|---|
| COC(C)C | 50.3 | -19.0 |
| CCCOC | 56.2 | -16.4 |
| CCC(C)O | 83.1 | -29.4 |
| CC(C)CO | 83.8 | -27.1 |

---

Start: C=CCC=C.CO

| product | barrier (kcal/mol) | reaction energy (kcal/mol) |
|---|---|---|
| C=CCC(C)OC | 50.5 | -19.5 |
| C=CCCCOC | 55.1 | -17.2 |
| C=CCC(C)CO | 83.0 | -26.8 |